Computed barriers and reaction energies (electronic energies, gas phase; relative to separate molecules; products apart, ions in contact; closed-shell steps only)

C[C@H:1]1C=C[O:2][C@H:3](F)[N:4]1C>>C/[CH:1]=C/C=[O:2].C/[N:4]=[CH:3]\F
broken C1-N4, O2-C3
barrier 43.1 ± 0.6 kcal/mol, reaction energy 20.9 ± 0.6 kcal/mol

C[C@H:1]1C=C[O:2][C@H:3](F)[N:4]1C>>C/[CH:1]=C\C=[O:2].C/[N:4]=[CH:3]\F
broken C1-N4, O2-C3
barrier 44.0 ± 0.6 kcal/mol, reaction energy 23.5 ± 0.6 kcal/mol

C[N:3]1[C@@H](F)OC=C[C@@H:2]1[CH3:1]>>C[NH:3]C(F)O/C=C\[CH:2]=[CH2:1]
broken C1-H4, C2-N3; formed N3-H4
barrier 73.9 ± 0.6 kcal/mol, reaction energy 15.2 ± 0.6 kcal/mol

CN1[C@@H](F)O[CH:3]=[CH:2][C@@H]1[CH3:1]>>CN1[C@@H](F)O[CH2:3][C@H:2]2[C@@H]1[CH2:1]2
broken C1-H4; formed C1-C2, C3-H4
barrier 94.3 ± 2.1 kcal/mol, reaction energy 12.8 ± 0.6 kcal/mol

C[C@H]1C=[CH:1][O:2][C@H:3](F)N1C>>CC(C=[CH2:1])N(C)[C:3](F)=[O:2]
broken C1-O2, C3-H4; formed C1-H4
barrier 97.5 ± 0.6 kcal/mol, reaction energy -14.2 ± 0.6 kcal/mol

N[C:1](N)=C(S)[OH:2].N[C:3]1=[CH:4]OCC1>>N[C:1](N)(C(S)=[O:2])[C@@H:4]1OCC[C@H:3]1N
broken O2-H5; formed C1-C4, H5-C3
barrier 20.2 ± 0.9 kcal/mol, reaction energy -35.1 ± 0.8 kcal/mol

C1CC([NH2:3])=[CH:4]O1.N[C:1](N)=[C:2](O)S>>N[C:1](N)([C@@H:2](O)S)[C@H:4]1OCCC1=[NH:3]
broken N3-H5; formed C1-C4, C2-H5
barrier 36.7 ± 0.8 kcal/mol, reaction energy -26.1 ± 0.8 kcal/mol

NC(N)=C(S)[OH:1].N[C:2]1=[CH:3]OCC1>>NC(N)=C(S)[O:1][C@@H:3]1OCC[C@H:2]1N
broken O1-H4; formed O1-C3, H4-C2
barrier 43.0 ± 0.8 kcal/mol, reaction energy -21.2 ± 0.8 kcal/mol

NC1=[CH:3]OC[CH2:4]1.N[C:1](N)=[C:2](O)S>>NC1=[CH:4]CO[C@@H:3]1[C:1](N)(N)[C@@H:2](O)S
broken C4-H5; formed C1-C3, C2-H5
barrier 43.5 ± 0.8 kcal/mol, reaction energy -21.8 ± 0.8 kcal/mol

C=C(Br)[C:1](CC)(NCS)[Br:2]>>C=C(Br)/[C:1](CC)=[NH+]\CS.[Br-:2]
broken C1-Br2
barrier 19.4 ± 0.8 kcal/mol, reaction energy 4.9 ± 0.8 kcal/mol

C=C(Br)[C:1](CC)(NCS)[Br:2]>>C=C(Br)/[C:1](CC)=[NH+]/CS.[Br-:2]
broken C1-Br2
barrier 19.5 ± 0.7 kcal/mol, reaction energy 6.6 ± 0.8 kcal/mol

C=C(Br)C(Br)(CC)[NH:1]C[SH:2]>>C=C(Br)C(Br)(CC)[NH2+:1]C[S-:2]
broken S2-H3; formed N1-H3
barrier 37.9 ± 0.7 kcal/mol, reaction energy 28.9 ± 0.7 kcal/mol

C=C(Br)[C:1](CC)([Br:2])[NH:3]C[SH:4]>>C=C(Br)/[C:1](CC)=[N:3]\C[SH2+:4].[Br-:2]
broken C1-Br2, N3-H5; formed S4-H5
barrier 51.6 ± 0.8 kcal/mol, reaction energy 38.0 ± 0.8 kcal/mol

CC[C:2](Br)(C(Br)=[CH2:1])[NH:3][CH2:4]S>>CC/[C:2](Br)=C(\Br)[CH3:1].S[CH:4]=[NH:3]
broken C2-N3, C4-H5; formed C1-H5
barrier 57.9 ± 0.7 kcal/mol, reaction energy 12.6 ± 0.7 kcal/mol

SCN[C:2](Br)(C(Br)=[CH2:1])[CH2:3][CH3:4]>>SCN/[C:2](Br)=C(\Br)[CH3:1].[CH2:3]=[CH2:4]
broken C2-C3, C4-H5; formed C1-H5
barrier 59.2 ± 0.7 kcal/mol, reaction energy 26.3 ± 0.8 kcal/mol

C[SiH2]C(P)/N=C(\C#[CH:1])N(C)[OH:2]>>C[SiH2]C(P)[N-]C(=C=[CH2:1])[N+](C)=[O:2]
broken O2-H3; formed C1-H3
barrier 42.8 ± 0.8 kcal/mol, reaction energy 37.4 ± 2.2 kcal/mol

C[SiH2][CH:2](/N=C(\C#[CH:1])N(C)O)[PH2:3]>>C[SiH2]/[CH:2]=N/C(=C=[CH:1][PH2:3])N(C)O
broken C2-P3; formed C1-P3
barrier 46.8 ± 0.8 kcal/mol, reaction energy 7.6 ± 0.8 kcal/mol

C[SiH2]C(/N=C(/N(C)O)[C:2]#[CH:1])[PH2:3]>>C[SiH2][C@H]1N=C(N(C)O)[C@H:2]2[CH2:1][P:3]12
broken P3-H4, P3-H5; formed C1-P3, C1-H4, C2-P3, C2-H5
barrier 49.3 ± 2.1 kcal/mol, reaction energy -44.9 ± 0.8 kcal/mol

C[SiH2]C(/N=C(/N(C)O)[C:2]#[CH:1])[PH2:3]>>C[SiH2]C1N=C(N(C)O)[C:2](=[CH2:1])[PH:3]1
broken P3-H4; formed C1-H4, C2-P3
barrier 50.0 ± 2.1 kcal/mol, reaction energy -39.0 ± 0.8 kcal/mol

C#C/C(=N\[CH:1](P)[SiH2:2]C)[N:3](C)[OH:4]>>C#CC(/N=[CH:1]/P)=[N:3]\C.C[SiH2:2][OH:4]
broken C1-Si2, N3-O4; formed Si2-O4
barrier 61.7 ± 0.8 kcal/mol, reaction energy -40.5 ± 0.8 kcal/mol

C/C(C[SH:1])=N/C(C)C#[N:2]>>CC1=NC(C)[C][NH:2][S:1]C1
broken S1-H3; formed S1-N2, N2-H3
barrier 58.9 ± 0.7 kcal/mol, reaction energy 48.4 ± 0.6 kcal/mol

C/[C:1](CS)=N/[CH:2](C)[C:3]#[N:4]>>C[C:1]1(CS)N=[C:2](C)[CH:3]=[N:4]1
broken C2-H5; formed C1-N4, C3-H5
barrier 76.1 ± 0.6 kcal/mol, reaction energy -11.5 ± 0.6 kcal/mol

C[NH:1]CC(=O)N=[C:2](C)C>>C[NH+:1]1CC([O-])=N[C:2]1(C)C
formed N1-C2
barrier 17.2 ± 0.6 kcal/mol, reaction energy 14.1 ± 0.7 kcal/mol

CC(C)=NC([CH2:3][NH:2][CH3:1])=[O:4]>>CC(C)=NC(=[CH2:3])[OH:4].[CH2:1]=[NH:2]
broken C1-H5, N2-C3; formed O4-H5
barrier 69.9 ± 0.6 kcal/mol, reaction energy 31.5 ± 0.6 kcal/mol

CN[CH2:1][C:2](=O)N=C(C)[CH3:3]>>CC(N=[C:2]=O)=[CH2:3].CN[CH3:1]
broken C1-C2, C3-H4; formed C1-H4
barrier 77.5 ± 0.6 kcal/mol, reaction energy 15.8 ± 0.6 kcal/mol

CO/C([S:3][C:2](C)=C=[CH2:1])=[CH:4]\C>>COC(=[S:3])[CH:4](C)[CH2:1]C#[C:2]C
broken C2-S3; formed C1-C4
barrier 20.7 ± 0.7 kcal/mol, reaction energy -18.6 ± 0.7 kcal/mol

C=C=[C:1]([CH3:2])[S:3]/C(OC)=[CH:4]/C>>C=C=[C:1]=[CH2:2].COC(=[S:3])[CH2:4]C
broken C1-S3, C2-H5; formed C4-H5
barrier 49.4 ± 0.7 kcal/mol, reaction energy 17.8 ± 0.8 kcal/mol

CC[C:1](C)([SH:2])[S:3]C>>CC[C:1](C)=[S:2].C[SH:3]
broken C1-S3, S2-H4; formed S3-H4
barrier 39.6 ± 0.5 kcal/mol, reaction energy 18.4 ± 0.5 kcal/mol

CC[C:1](S)([CH3:2])[S:3]C>>CC[C:1](S)=[CH2:2].C[SH:3]
broken C1-S3, C2-H4; formed S3-H4
barrier 62.7 ± 0.5 kcal/mol, reaction energy 23.2 ± 0.5 kcal/mol

CS[C:2](C)([CH2:1]C)[SH:3]>>CS[C:2](C)=[S:3].C[CH3:1]
broken C1-C2, S3-H4; formed C1-H4
barrier 76.6 ± 0.5 kcal/mol, reaction energy 10.4 ± 0.5 kcal/mol

CC[C:1](SC)([CH3:2])[SH:3]>>CC[C:1](SC)=[S:3].[CH4:2]
broken C1-C2, S3-H4; formed C2-H4
barrier 83.6 ± 2.1 kcal/mol, reaction energy 7.6 ± 0.5 kcal/mol